Easiest reactions found, calculated (gas phase, electronic energies; reactants and products apart; closed-shell steps only; machine-learned potential)

reaction, barrier, reaction energy (kcal/mol)
C=CC(=C=N)CC(C)=O>>C/C=C(\C#N)CC(C)=O  38.9 ± 0.6  -25.9 ± 0.6
C=CC(=C=N)CC(C)=O>>C=CC1=CC(C)OC1=N  39.3 ± 0.7  -20.7 ± 0.6
C=CC(=C=N)CC(C)=O>>C=CC1C=C(C)OC1=N  43.8 ± 0.7  -14.7 ± 0.6
C=CC(=C=N)CC(C)=O>>CC12CC=C(C1)C(=N)O2  60.5 ± 0.6  32.1 ± 0.6
C=CC(=C=N)CC(C)=O>>CC12CC(=CCO1)C2=N  65.4 ± 0.6  50.6 ± 0.6
C=CC(=C=N)CC(C)=O>>C/C=C(/C#N)CC(C)=O  74.0 ± 0.6  -24.9 ± 0.7
C=CC(=C=N)CC(C)=O>>C=CC1CC(=C)OC1=N  75.4 ± 0.7  -12.0 ± 0.7
C=CCCO[SiH2]P(C)C>>C[C@H]1CCO[Si@H]1P(C)C  49.6 ± 0.6  -24.3 ± 0.6
C=CCCO[SiH2]P(C)C>>C[C@H]1CCO[Si@@H]1P(C)C  53.7 ± 0.6  -24.1 ± 0.6
C=CCCO[SiH2]P(C)C>>C=CC=C.CP(C)[SiH2]O  68.4 ± 0.6  9.8 ± 0.6
C=CCCO[SiH2]P(C)C>>CC1CCO[SiH2]P(C)C1  73.5 ± 2.1  -17.0 ± 0.6
C=CCCO[SiH2]P(C)C>>C=CCC=O.CP(C)[SiH3]  78.9 ± 0.7  42.8 ± 0.6
NC(=O)CO[SiH3]>>NC1CO[SiH2]O1  46.7 ± 0.4  -21.1 ± 0.4
NC(=O)CO[SiH3]>>N=C(O)CO[SiH3]  47.8 ± 0.4  12.2 ± 0.4
NC(=O)CO[SiH3]>>O=C1CO[SiH2]N1.[H][H]  54.1 ± 0.5  -2.4 ± 0.4
NC(=O)CO[SiH3]>>C=O.N[C]O[SiH3]  62.2 ± 0.4  63.5 ± 0.4
NC(=O)CO[SiH3]>>N/C(O)=C\O[SiH3]  66.9 ± 0.4  25.6 ± 0.4
NC(=O)CO[SiH3]>>CO[SiH3].N=C=O  90.7 ± 0.4  18.8 ± 0.4
CO[SiH2]C(C)C>>C=CC.CO[SiH3]  72.3 ± 0.4  31.4 ± 0.4
CO[SiH2]C(C)C>>C=O.CC(C)[SiH3]  80.0 ± 0.4  48.1 ± 0.4
CO[SiH2]C(C)C>>CC(C)[SiH]1CO1.[H][H]  86.0 ± 0.5  46.6 ± 0.4
CO[SiH2]C(C)C>>CO[SiH]=C(C)C.[H][H]  86.1 ± 0.4  57.9 ± 0.4
CO[SiH2]C(C)C>>CO[Si@H]1C[C@@H]1C.[H][H]  88.7 ± 0.5  47.2 ± 0.4
CO[SiH2]C(C)C>>C.CC(C)[SiH]=O  88.8 ± 0.4  17.2 ± 0.4
CO[SiH2]C(C)C>>C.C=C[SiH2]OC  90.6 ± 2.0  20.2 ± 0.4
CO[SiH2]C(C)C>>C1O[SiH2]1.CCC  92.0 ± 0.5  42.2 ± 0.4
CCCCCC.S=C=C1NN1>>CCCCCCC(S)=C1NN1  66.0 ± 0.8  -34.1 ± 0.8
C#CCCP.S=C1OP2CC12>>C#CCC[PH2]1SC12OP1CC12  16.4 ± 0.8  9.5 ± 0.8
C#CCCP.S=C1OP2CC12>>PCC=C=CS[C@H]1OP2C[C@@H]12  32.3 ± 0.8  -11.0 ± 0.8
C#CCCP.S=C1OP2CC12>>PCC=C=CS[C@H]1OP2C[C@H]12  32.5 ± 0.8  -9.7 ± 0.8
C/[N+]([O-])=C\C#N>>CN(O)[C]C#N  50.1 ± 0.4  24.0 ± 0.4
C/[N+]([O-])=C\C#N>>C=[N+](O)[CH-]C#N  59.1 ± 0.4  26.9 ± 0.4
CN1CCC2(NO2)S1>>CN1CCC(=O)NS1  24.3 ± 2.1  -57.6 ± 0.6
CN1CCC2(NO2)S1>>CN1CC/C(=[NH+]\[O-])S1  35.5 ± 0.6  -7.2 ± 0.6